Computed reactions and barriers (gas phase, electronic energies; products apart; ±0.5 kcal/mol)

reactant: C=CCC[SH+:1][BH2-:2]C
product: C=CCC[S:1][BH:2]C.[H:3][H:4]
bonds: broken S1–H3, B2–H4; formed H3–H4
barrier: 22.1 kcal/mol
reaction energy: -5.5 kcal/mol

reactant: C[BH2-][SH+:1]CC[CH:2]=[CH2:3]
product: C[BH2-][S+:1]1CC[CH:2]1[CH3:3]
bonds: broken S1–H4; formed S1–C2, C3–H4
barrier: 53.3 kcal/mol
reaction energy: -8.5 kcal/mol